Calculated relative energies of isomers, kcal/mol (gas phase, no zero-point energy; best shapes found; ±0.6 kcal/mol)

CC1(CO)CSCN1  0.0
CSC/N=C(\C)CO  12.8
C=NC(C)(CO)CS  18.4
C=C(CO)CSCN  20.4

C=C1OC(=O)SC1CP  0.0
C=C(/C=C/P)OC(=O)S  18.5
C=C(/C=C/P)OC(O)=S  24.0
O[C@@]12OC(=C[C@@H]1P)CS2  53.8
O[C@@]12CC(=C[C@@H](P)S1)O2  64.8

CBC/C(N)=C/F  0.0
C=C(N)C(F)BC  0.6
C=[BH-]CC(=[NH2+])CF  24.7

CC(C)(F)CC(C)(N)F  0.0
CC[C@@](C)(F)[C@](C)(N)F  1.6
CC(N)(F)C(C)(C)CF  5.4